Calculated reactions (gas phase, electronic energies; relative to separate molecules; from a machine-learned potential)

{"reactant": "COC(=O)/C=C/C(C)=O.S", "reactions_ev": [{"product": "CO/C(O)=C/C(S)C(C)=O", "barrier": 1.17, "error": 0.03, "type": "addition"}, {"product": "COC(O)(S)/C=C/C(C)=O", "barrier": 1.59, "error": 0.03, "type": "addition"}, {"product": "COC(=O)/C=C/C(C)(O)S", "barrier": 1.6, "error": 0.03, "type": "addition"}, {"product": "COC(=O)C(S)/C=C(\\C)O", "barrier": 1.95, "error": 0.03, "type": "addition"}, {"product": "COC(=O)CC(S)C(C)=O", "barrier": 2.08, "error": 0.03, "type": "addition"}, {"product": "COC(=O)C(S)CC(C)=O", "barrier": 2.13, "error": 0.03, "type": "addition"}]}


{"reactant": "COC(=O)/C=C/P(C)C.O=[O+][O-]", "reactions_ev": [{"product": "COC(=O)/C=C/P1(C)(C)OOO1", "barrier": -0.04, "error": 0.04, "type": "[3+1] cycloaddition"}, {"product": "COC(=O)[C@H]1OOO[C@@H]1P(C)C", "barrier": 0.06, "error": 0.04, "type": "[3+2] cycloaddition"}, {"product": "CP(C)/C=C/C(=O)OCOOO", "barrier": 1.11, "error": 0.09, "type": "addition"}, {"product": "COC(=O)/C=C(\\OOO)P(C)C", "barrier": 1.34, "error": 0.09, "type": "addition"}]}


{"reactant": "COC(=O)/C=C/C(N)=O.O", "reactions_ev": [{"product": "CO/C(O)=C/C(O)C(N)=O", "barrier": 1.43, "error": 0.03, "type": "addition"}, {"product": "COC(=O)/C=C/C(N)(O)O", "barrier": 1.82, "error": 0.03, "type": "addition"}, {"product": "COC(O)(O)/C=C/C(N)=O", "barrier": 1.93, "error": 0.03, "type": "addition"}, {"product": "CO.NC(=O)/C=C/C(=O)O", "barrier": 2.13, "error": 0.03}, {"product": "COC(=O)C(O)CC(N)=O", "barrier": 2.31, "error": 0.03, "type": "addition"}]}